Calculated reaction energies (gas phase, electronic energies; products apart; ±2 kJ/mol)

reaction, reaction energy (kJ/mol)
CC1CCCB1O >> C=CCCCBO  +99
CC1CCCB1O >> CCCC(C)B=O  +3
CC1CCCB1O >> OB1CCCCC1  -21
CC1CCCB1O >> C=CCC(C)BO  +103
CC1CCCB1O >> CCC/C(C)=B/O  +194
CC1CCCB1O >> CCCC/C=B/O  +191
OB(O)/C=C/CCl >> C=CC(Cl)B(O)O  +11
OB(O)/C=C/CCl >> OB(O)[C@H]1C[C@@H]1Cl  +37
OB(O)/C=C/CCl >> C=CCCl.O=BO  +118
OB(O)/C=C/CCl >> OB1OC1CCCl  +137
OB(O)/C=C/CCl >> C=C=CB(O)O.Cl  +102
OB(O)/C=C/CCl >> OB(O)C/C=C/Cl  +12